Computed reactant, transition state and product (electronic energies, gas phase; machine-learned potential, ±0.5 kcal/mol)

CCOC(Cl)([SiH2]SC)SN → CCOC(=S)Cl.CS[SiH2]N

22
reactant, positions in Å
C 2.15 2.21 1.78
C 1.67 1.11 0.88
O 0.60 0.44 1.55
C 0.15 -0.73 1.00
Cl 1.41 -2.08 1.26
Si -0.16 -0.84 -0.88
S -1.80 0.45 -1.27
C -1.72 0.41 -3.09
S -1.34 -1.06 1.97
N -1.94 -2.38 1.10
H 2.97 2.75 1.31
H 1.34 2.92 1.98
H 2.50 1.80 2.73
H 2.46 0.39 0.67
H 1.30 1.51 -0.07
H -0.41 -2.22 -1.31
H 1.04 -0.35 -1.59
H -0.75 0.74 -3.44
H -2.48 1.09 -3.45
H -1.93 -0.59 -3.47
H -1.93 -3.24 1.63
H -2.85 -2.19 0.71

22
transition state, 34.5 kcal/mol above the reactant
C 2.06 2.44 1.58
C 1.31 1.43 0.75
O 0.31 0.81 1.59
C 0.24 -0.56 1.53
Cl 1.81 -1.32 2.00
Si -0.39 -1.46 -0.68
S -1.27 0.43 -1.06
C -1.73 0.27 -2.82
S -1.12 -1.31 2.14
N -1.48 -2.37 0.49
H 2.78 2.97 0.96
H 1.37 3.17 2.00
H 2.59 1.95 2.40
H 1.98 0.67 0.36
H 0.79 1.90 -0.08
H -0.84 -2.22 -1.89
H 1.05 -1.75 -0.65
H -0.86 0.39 -3.45
H -2.44 1.06 -3.02
H -2.20 -0.69 -3.01
H -1.22 -3.34 0.67
H -2.46 -2.35 0.19

22
product, -21.2 kcal/mol relative to the reactant
C 1.41 2.09 1.58
C 1.56 0.83 0.78
O 0.75 -0.24 1.35
C 1.12 -0.97 2.37
Cl 2.78 -0.76 2.90
Si -1.48 -1.35 -1.04
S -1.33 0.70 -1.64
C -0.82 0.41 -3.37
S 0.14 -2.03 3.10
N -2.27 -1.55 0.44
H 1.96 2.90 1.10
H 0.36 2.38 1.64
H 1.80 1.97 2.59
H 2.59 0.49 0.71
H 1.14 0.93 -0.22
H -2.21 -2.01 -2.14
H -0.13 -1.94 -0.92
H 0.19 0.01 -3.42
H -0.84 1.37 -3.87
H -1.51 -0.26 -3.86
H -1.73 -1.57 1.30
H -3.22 -1.27 0.59

Changing bonds at start, saddle and product (Å; atoms numbered as listed): C4-Si6 1.91, 2.47, 4.31; S9-N10 1.69, 2.00, 3.62; Si6-N10 3.08, 1.84, 1.69


CC1(C)C2=C1C2O → CC(C)=C=C=CO

15
reactant, positions in Å
C -0.72 1.15 -0.73
C -0.17 0.32 0.41
C -0.41 0.91 1.77
C 1.08 -0.49 0.26
C -0.15 -1.17 0.35
C 0.86 -1.66 -0.61
O 0.67 -1.53 -1.97
H -1.80 1.24 -0.63
H -0.49 0.70 -1.69
H -0.29 2.15 -0.69
H 0.05 1.90 1.83
H -1.48 1.02 1.95
H 0.02 0.29 2.55
H 1.38 -2.56 -0.31
H 1.08 -2.27 -2.42

15
transition state, 12.2 kcal/mol above the reactant
C -0.40 1.26 -0.82
C 0.02 0.49 0.39
C -0.43 1.00 1.72
C 0.82 -0.62 0.30
C -0.06 -1.65 0.68
C 0.86 -1.73 -0.59
O 0.32 -1.67 -1.88
H -1.48 1.18 -0.93
H 0.08 0.89 -1.72
H -0.17 2.32 -0.67
H 0.05 1.97 1.91
H -1.50 1.18 1.72
H -0.17 0.31 2.52
H 1.69 -2.41 -0.46
H -0.00 -2.54 -2.10

15
product, -51.0 kcal/mol relative to the reactant
C -1.42 1.39 -0.53
C -0.39 0.76 0.36
C -0.08 1.46 1.66
C 0.23 -0.35 0.01
C 0.84 -1.42 -0.31
C 1.48 -2.52 -0.66
O 1.28 -3.21 -1.82
H -2.38 1.45 -0.01
H -1.56 0.83 -1.44
H -1.13 2.41 -0.78
H 0.28 2.47 1.46
H -0.99 1.55 2.26
H 0.66 0.92 2.23
H 2.23 -2.98 -0.04
H 0.60 -2.76 -2.32

Changing bonds at start, saddle and product (Å; atoms numbered as listed): C2-C5 1.49, 2.16, 2.59; C4-C6 1.47, 1.43, 2.59


CCc1ncco1 → C/C=C1/NC=CO1 ([1,3] hydrogen shift)

14
reactant, positions in Å
C -1.62 -1.02 -0.84
C -0.09 -1.00 -0.96
C 0.52 0.04 -0.09
N 1.17 1.10 -0.45
C 1.49 1.73 0.75
C 1.01 1.00 1.77
O 0.38 -0.10 1.25
H -1.92 -1.23 0.19
H -2.03 -1.79 -1.48
H -2.04 -0.06 -1.13
H 0.21 -0.78 -1.98
H 0.32 -1.97 -0.69
H 2.03 2.66 0.78
H 1.02 1.09 2.84

14
transition state, 83.0 kcal/mol above the reactant
C -1.63 -1.46 -0.87
C -0.22 -0.92 -0.87
C 0.20 0.04 0.10
N 1.05 0.92 -0.41
C 1.58 1.65 0.65
C 0.89 1.28 1.74
O 0.01 0.27 1.42
H -1.85 -2.10 -0.01
H -1.80 -2.04 -1.77
H -2.36 -0.65 -0.87
H 0.82 0.32 -1.46
H 0.56 -1.68 -0.98
H 2.33 2.42 0.53
H 0.86 1.63 2.76

14
product, 26.8 kcal/mol relative to the reactant
C -1.67 -1.59 -0.45
C -0.39 -0.95 -0.92
C 0.27 -0.06 -0.18
N 1.46 0.63 -0.45
C 1.64 1.56 0.59
C 0.69 1.34 1.50
O -0.16 0.33 1.07
H -1.53 -2.13 0.49
H -2.04 -2.30 -1.19
H -2.45 -0.85 -0.28
H 1.64 0.90 -1.40
H 0.04 -1.22 -1.87
H 2.46 2.25 0.60
H 0.49 1.76 2.46

Bond lengths, start to saddle to product (Å; atoms in order): C2-H11 1.09, 1.72, 2.79; N4-H11 2.60, 1.23, 1.00